Computed reactions, easiest found (gas phase, electronic energies; relative to separate molecules; products apart, ions in contact; closed-shell steps only; from a machine-learned potential)

C/C(=C(/[O-])O)c1ccc(N)cc1

| product | barrier (kcal/mol) | reaction energy (kcal/mol) | kind |
|---|---|---|---|
| Nc1ccc(C2=C([O-])C2)cc1.O | 58.8 ± 0.8 | +40.7 ± 0.8 | loss of water |
| C/C(O)=C(/[O-])c1ccc(N)cc1 | 108.6 ± 0.8 | +18.2 ± 0.8 |  |

C=C=COC1(C)CCCC1

| product | barrier (kcal/mol) | reaction energy (kcal/mol) | kind |
|---|---|---|---|
| C=CC=O.CC1=CCCC1 | 39.2 ± 0.5 | -10.3 ± 0.4 |  |
| C=C=CO.CC1=CCCC1 | 60.7 ± 0.4 | +14.4 ± 0.4 |  |
| C=C(C=O)C1(C)CCCC1 | 69.3 ± 2.0 | -32.5 ± 0.4 | [1,3] shift of a group |
| C=C=COC(=C)CCCC | 111.7 ± 0.4 | +15.7 ± 0.4 |  |
| C=C=CO/C(C)=C/CCC | 122.5 ± 0.4 | +15.0 ± 0.4 |  |

C=C/N=N/N.O=COCBr

| product | barrier (kcal/mol) | reaction energy (kcal/mol) | kind |
|---|---|---|---|
| NN/N=C\CC(Br)OC=O | 51.6 ± 0.7 | -12.5 ± 0.7 | addition |
| NN(C=O)/N=C\COCBr | 56.3 ± 0.7 | -3.7 ± 0.7 |  |
| C=C=NN(N)C(O)OCBr | 56.8 ± 0.7 | +16.4 ± 0.7 | addition |
| NN/N=C/CC(Br)OC=O | 73.1 ± 2.1 | -12.4 ± 0.7 | addition |

CNC1=C(O)C=CC1C

| product | barrier (kcal/mol) | reaction energy (kcal/mol) | kind |
|---|---|---|---|
| CNC1C(C)=CC=C1O | 34.4 ± 0.6 | +2.2 ± 0.6 | [1,5] hydrogen shift |
| CNC1=CC(C)C=C1O | 45.9 ± 0.7 | -4.3 ± 0.6 | [1,5] shift of a group |
| CNC1(C)C=CC=C1O | 50.7 ± 0.6 | +1.1 ± 0.6 | [1,5] shift of a group |
| C/N=C1\[C@H](C)C=C[C@H]1O | 63.1 ± 0.7 | -0.2 ± 0.6 |  |
| CN[C@H]1C(O)=C[C@@H]2C[C@H]12 | 74.1 ± 0.7 | +10.5 ± 0.6 |  |
| C/N=C1\C(O)=CCC1C | 79.4 ± 0.7 | -4.3 ± 0.6 | [1,5] hydrogen shift |

CC1=NC1CS.NNC(N)=S

| product | barrier (kcal/mol) | reaction energy (kcal/mol) | kind |
|---|---|---|---|
| C[C@]1(SC(=N)NN)N[C@@H]1CS | 12.6 ± 0.8 | -12.2 ± 0.8 | addition |
| CC1=N[C@H]1CS[C@](N)(S)NN | 32.2 ± 0.8 | +3.8 ± 0.8 | addition |
| C[C@]1([C@@](N)(S)NN)N=C1CS | 51.1 ± 0.8 | +3.5 ± 0.8 | addition |
| CC1=C(CS)N1C(N)(S)NN | 52.6 ± 0.8 | +32.0 ± 0.8 | addition |

C#CC1=C(C)OO1.SC#CC#CBr

| product | barrier (kcal/mol) | reaction energy (kcal/mol) | kind |
|---|---|---|---|
| CC1=C(C2=CC(Br)=C=C=C2S)OO1 | 22.6 ± 1.0 | -61.3 ± 0.9 | [4+2] cycloaddition |
| CC12OOC1=C=CC(C#CBr)=C2S | 27.7 ± 0.9 | -33.2 ± 0.9 | [4+2] cycloaddition |
| CC12OOC1=C=CC(C#CS)=C2Br | 28.6 ± 0.9 | -36.9 ± 0.9 | [4+2] cycloaddition |

CSC1(C2=NC2)CC=N1

| product | barrier (kcal/mol) | reaction energy (kcal/mol) | kind |
|---|---|---|---|
| C=C/N=C(/SC)C1=NC1 | 25.8 ± 0.7 | -10.8 ± 0.6 | ring opening |
| CSC1=NC(CC#N)C1 | 38.8 ± 0.6 | -49.8 ± 0.7 |  |
| C1=N/C(=C2\CN2)C1.C=S | 42.7 ± 0.7 | +34.1 ± 0.6 |  |
| C1CC(C2=NC2)=N1.C=S | 47.4 ± 0.7 | +25.8 ± 0.6 |  |
| C1=NC/1=C1\CC=N1.CS | 65.4 ± 2.1 | +37.5 ± 0.6 | loss of methanethiol |

CCN/C(=C\C=N)C(N)CO

| product | barrier (kcal/mol) | reaction energy (kcal/mol) | kind |
|---|---|---|---|
| CC/N=C(/C=C\N)C(N)CO | 8.3 ± 0.8 | -0.8 ± 0.8 | [1,5] hydrogen shift |
| C=O.CCN/C(=C\C=N)CN | 88.9 ± 0.8 | +25.6 ± 0.8 | loss of formaldehyde |
| CCN[C@H]1[C@@H](N)CO[C@@H]1C=N | 89.4 ± 0.8 | +3.1 ± 0.8 |  |
| C.C=N/C(=C\C=N)C(N)CO | 93.1 ± 2.1 | +22.5 ± 0.8 | loss of methane |